Isomers by computed energy, kJ/mol (electronic energies, gas phase; best shapes found; machine-learned potential, ±3 kJ/mol)

CC1(CN)OCCC1=S < CC1(CN)OCC=C1S < C/C(CN)=C(\S)CC=O < CC(=C\N)/C(S)=C\CO < C=C(CN)/C(S)=C\CO < CC(CN)OCC=C=S < C[C@@]1(CN)O[C@@H]2C[C@@]21S
0, 11, 33, 46, 73, 114, 140

O=C(/C=C/CO)CBr < O/C=C/C=C(/O)CBr < O=C(CBr)CC1CO1 < OCC1C=C(CBr)O1 < OCC=C=C(O)CBr
0, 14, 49, 98, 105

N#CC(O)([SiH3])CCc1ccccc1 < N#C[C@@]1([SiH3])CC[C@H]2C=CC=C[C@@H]2O1 < N#C[C@@]1([SiH3])CC[C@]2(C=CC=CC2)O1
0, 95, 97

C=C(C)C1=C(CF)C=CCC1 < C=C(C)C1=C(CF)[C@@H]2C[C@@H]2C1 < C=C/C=C(/CF)C(=C)C(=C)C
0, 41, 75